[1,5] hydrogen shift, calculated (gas phase, no zero-point energy; closed-shell steps only; from a machine-learned potential, ±0.6 kcal/mol)

(barrier, reaction energy; kcal/mol)
FC#CN=C1CCC1>>FC=C=NC1=CCC1  42  -13
C=C=C=C(O)/N=C/C>>C=C=C/C(O)=N\C=C  53  -15
O=c1o[nH]cc1C=S>>O=C1ON=C/C1=C\S  70  -4
C=C/C(O)=C/CC(C)=S>>C/C=C(O)\C=C\C(C)=S  77  -1